Computed reactions, easiest found (electronic energies, gas phase; reactants and products apart; closed-shell steps only)

CO[C@H](N[SiH3])[C@@H](C)NN
- CC(/C=N\[SiH3])NN.CO: barrier 252 ± 3 kJ/mol, ΔE = 110 ± 3 kJ/mol
- CC(/C=N/[SiH3])NN.CO: barrier 288 ± 3 kJ/mol, ΔE = 97 ± 3 kJ/mol
- COC(N[SiH3])C(C)=N.N: barrier 329 ± 3 kJ/mol, ΔE = -43 ± 3 kJ/mol
- CO/C=C(/C)NN.N[SiH3]: barrier 338 ± 3 kJ/mol, ΔE = 92 ± 3 kJ/mol
- CCNN.CO/C=N\[SiH3]: barrier 429 ± 3 kJ/mol, ΔE = 91 ± 3 kJ/mol

C[C@]12C[C@@H](Cl)[C@@]1(C)C2
- CC1=C(Cl)CC(C)C1: barrier 257 ± 2 kJ/mol, ΔE = -112 ± 2 kJ/mol
- CC1=C[C@@H](Cl)[C@H](C)C1: barrier 258 ± 2 kJ/mol, ΔE = -113 ± 2 kJ/mol
- C=C1CC1(C)CCCl: barrier 435 ± 2 kJ/mol, ΔE = 48 ± 2 kJ/mol

C/C(P)=C1\NO1
- CC1(P)NC1=O: barrier 53 ± 9 kJ/mol, ΔE = -182 ± 2 kJ/mol
- CC(=P)[C-]1[NH2+]O1: barrier 314 ± 2 kJ/mol, ΔE = 179 ± 2 kJ/mol

CNSC(C)C.O=C/C=C/F
- CC(C)SN(C)C(F)/C=C\O: barrier 63 ± 3 kJ/mol, ΔE = -78 ± 3 kJ/mol
- CC(C)SNCC(C=O)CF: barrier 213 ± 3 kJ/mol, ΔE = -99 ± 3 kJ/mol
- CC(C)SNCC(O)/C=C/F: barrier 335 ± 3 kJ/mol, ΔE = -60 ± 3 kJ/mol